Calculated reactions (electronic energies, gas phase; relative to separate molecules; machine-learned potential, ±0.9 kcal/mol)

From Cc1c[nH]c(=O)nn1.NC(S)C=S

| product | barrier (kcal/mol) | kind |
|---|---|---|
| Cc1cnc(O[C@H](S)[C@@H](N)S)nn1 | 3.5 | addition |
| Cc1cnc(OSCC(N)S)nn1 | 30.1 | addition |